Loss of propene, calculated reaction energy (electronic energies, gas phase; products apart; closed-shell steps only; machine-learned potential)

(reaction energy; kJ/mol)
- CCCC(P)N=C=C=O → C=CC.O=C=C/N=C/P: 21 ± 3
- C=CCO/C=C\[SiH3] → C=CC.O=C=C[SiH3]: -17 ± 2
- C=CCO/C=C/C → C=CC.CC=C=O: 22 ± 1
- C=CC[Si](C)(P)N(C)S → C=CC.C=[Si](P)N(C)S: 221 ± 3
- C=CCC(CC)CN → C/C=C\CN.C=CC: 95 ± 2
- CC1=NC(C(C)C)CC1 → C=CC.CC1CCC=N1: 127 ± 3